Calculated barriers (gas phase, no zero-point energy; closed-shell steps only; from a machine-learned potential)

CC([N:2]1[CH2:1][CH:3]1c1ccc(C(F)(F)F)cc1)=[CH2:4] → CC(=[N:2]/[CH:1]=[CH:3]/c1ccc(C(F)(F)F)cc1)[CH3:4] (rearrangement): broken C1–H5, N2–C3; formed C4–H5; Ea = 190 ± 10 kJ/mol

CC(N1C[CH:1]1c1ccc(C(F)(F)F)cc1)=[CH2:2] → CC(=[N+]1C[C-:1]1c1ccc(C(F)(F)F)cc1)[CH3:2] ([1,4] hydrogen shift): broken C1–H3; formed C2–H3; Ea = 277 ± 5 kJ/mol

c1c[cH:4]c([CH:2]2C[N:1]2[NH2:3])o1 → C1=C[CH2:4]/C(=[CH:2]\C[N:1]=[NH:3])O1 (rearrangement): broken N1–C2, N3–H5; formed C4–H5; Ea = 112 ± 3 kJ/mol

c1coc([CH:2]2C[N:1]2[NH2:3])c1 → c1coc([CH2:2]C[N:1]=[NH:3])c1 (rearrangement): broken N1–C2, N3–H4; formed C2–H4; Ea = 161 ± 9 kJ/mol

NN1[CH2:1][CH:2]1c1ccco1 → N/[N+]([CH2-:1])=[CH:2]/c1ccco1 (ring opening): broken C1–C2; Ea = 174 ± 3 kJ/mol

c1coc([CH:1]2CN2[NH2:2])c1 → c1coc([C-:1]2CN2[NH3+:2])c1 ([1,3] hydrogen shift): broken C1–H3; formed N2–H3; Ea = 262 ± 3 kJ/mol

c1coc(C2N([NH2:2])[CH2:1]2)c1 → c1coc(C2N([NH3+:2])[CH-:1]2)c1 ([1,3] hydrogen shift): broken C1–H3; formed N2–H3; Ea = 266 ± 3 kJ/mol

CS(=O)([CH:2]1C[N:1]1C#[C:3]C)=[O:4] → CS1(=O)=[CH:2]C[N:1]=C=[C:3](C)[O:4]1 ([3,3] sigmatropic shift): broken N1–C2; formed C3–O4; Ea = 204 ± 3 kJ/mol

CC#CN1C[CH:1]1S(C)(=O)=[O:2] → CC#CN1C[C:1]1=S(C)(=O)[OH:2] ([1,3] hydrogen shift): broken C1–H3; formed O2–H3; Ea = 273 ± 3 kJ/mol

CS(=O)(=O)C1[CH2:1][N:2]1C#C[CH3:3] → CS(=O)(=O)C([CH3:1])[N:2]=C=C=[CH2:3] (rearrangement): broken C1–N2, C3–H4; formed C1–H4; Ea = 283 ± 9 kJ/mol

CC#CN1CC1S(=O)([CH3:1])=[O:2] → CC#CN1CC1S(=O)(=[CH2:1])[OH:2] ([1,3] hydrogen shift): broken C1–H3; formed O2–H3; Ea = 283 ± 3 kJ/mol

CS(=O)(=O)[CH:3]1[CH2:1][N:2]1C#[C:4]C → CS(=O)(=O)/[CH:3]=[CH:1]\[N:2]=C=[CH:4]C (rearrangement): broken C1–H5, N2–C3; formed C4–H5; Ea = 341 ± 9 kJ/mol

C[C:1]#CN1CC1S(=O)([CH3:2])=[O:3] → C[CH:1]1[C]N2CC2S(=O)(=[CH2:2])[O:3]1 (rearrangement): broken C2–H4; formed C1–O3, C1–H4; Ea = 373 ± 3 kJ/mol

C=C[CH:2]1N(P(C)C)[CH2:1]1 → C=C[CH-:2][N+](P(C)C)=[CH2:1] (ring opening): broken C1–C2; Ea = 201 ± 2 kJ/mol

C=[CH:2]C1C[N:1]1P(C)C → C=[C-:2]C1C[NH+:1]1P(C)C ([1,3] hydrogen shift): broken C2–H3; formed N1–H3; Ea = 291 ± 2 kJ/mol

F[C:3](F)([N:1]1C[CH2:2]1)[F:4] → F[C:3](F)=[N:1]C[CH2:2][F:4] (rearrangement): broken N1–C2, C3–F4; formed C2–F4; Ea = 286 ± 2 kJ/mol

F[C:2](F)(N1C[CH2:1]1)[F:3] → F[C-:2](F)[N+]1=[CH:1]C1.[FH:3] (loss of hydrogen fluoride): broken C1–H4, C2–F3; formed F3–H4; Ea = 310 ± 2 kJ/mol

F[C:3](F)(N1[CH2:1][CH2:2]1)[F:4] → F[C-:3](F)[N+](=[CH2:1])[CH2:2][F:4] (rearrangement): broken C1–C2, C3–F4; formed C2–F4; Ea = 418 ± 2 kJ/mol

F[C:3](F)([N:2]1C[CH2:1]1)[F:4] → F[C:3]1(F)[CH2:1]C[N:2]1[F:4] (rearrangement): broken C1–N2, C3–F4; formed C1–C3, N2–F4; Ea = 432 ± 2 kJ/mol

F[C:4](F)(F)[N:2]1[CH2:1][CH2:3]1 → F[C:4](F)(F)[CH2:3][N:2]=[CH2:1] (rearrangement): broken C1–C3, N2–C4; formed C3–C4; Ea = 432 ± 2 kJ/mol

F[C:5](F)([O:4][N:2]1[CH2:1][CH2:3]1)[F:6] → F[C:5](F)=[O:4].[CH2:1]=[N:2][CH2:3][F:6] (fragmentation): broken C1–C3, N2–O4, C5–F6; formed C3–F6; Ea = 205 ± 3 kJ/mol

FC(F)(F)[O:4][N:2]1[CH2:1][CH2:3]1 → FC(F)(F)[O:4][CH2:3][N:2]=[CH2:1] (rearrangement): broken C1–C3, N2–O4; formed C3–O4; Ea = 214 ± 3 kJ/mol

FC(F)(F)[O:3][N:2]1C[CH2:1]1 → C1[CH:1]=[N:2]1.FC(F)(F)[OH:3] (fragmentation): broken C1–H4, N2–O3; formed O3–H4; Ea = 257 ± 2 kJ/mol

[F:1][N:2]1[CH2:3][CH2:4]1 → [F:1][CH2:4][N:2]=[CH2:3] (rearrangement): broken F1–N2, C3–C4; formed F1–C4; Ea = 203 ± 2 kJ/mol

C1[N:1]([F:3])[CH2:2]1 → C1[N:1]=[CH:2]1.[FH:3] (loss of hydrogen fluoride): broken N1–F3, C2–H4; formed F3–H4; Ea = 236 ± 2 kJ/mol

CC(=O)OC1[CH2:1][N:2]1[SH:3] → CC(=O)OC([CH3:1])[N:2]=[S:3] (rearrangement): broken C1–N2, S3–H4; formed C1–H4; Ea = 203 ± 9 kJ/mol

CC(=O)O[CH:3]1[CH2:1][N:2]1S → CC(=O)O/[C:3]([CH3:1])=[N:2]\S (rearrangement): broken C1–N2, C3–H4; formed C1–H4; Ea = 214 ± 9 kJ/mol

CC([O:3][CH:2]1N(S)[CH2:1]1)=[O:4] → CC(=[O:3])[OH:4].SN1[CH:1]=[CH:2]1 (loss of acetic acid): broken C1–H5, C2–O3; formed O4–H5; Ea = 281 ± 3 kJ/mol

O=[C:2]([O:1]C1CN1S)[CH3:3] → O=[C:2]=[CH2:3].SN1CC1[OH:1] (loss of ketene): broken O1–C2, C3–H4; formed O1–H4; Ea = 308 ± 2 kJ/mol

CC([O:4][CH:2]1C[N:1]1[SH:3])=[O:5] → C1[N:1]=[CH:2]1.CC(=[O:4])[O:5][SH:3] (fragmentation): broken N1–S3, C2–O4; formed S3–O5; Ea = 366 ± 2 kJ/mol

CN(C)[N:2]1[CH2:1][CH:3]1C1CC1 → CN(C)[NH:2][C:3](C1CC1)=[CH2:1] (rearrangement): broken C1–N2, C3–H4; formed N2–H4; Ea = 291 ± 3 kJ/mol

CN(C)[N:1]1C[CH:2]1[CH:3]1CC1 → CN(C)[NH:1]C[CH:2]=[C:3]1CC1 (rearrangement): broken N1–C2, C3–H4; formed N1–H4; Ea = 313 ± 3 kJ/mol